Loss of hydrogen fluoride: 10 computed examples (electronic energies, gas phase; closed-shell steps only)

(barrier; kJ/mol)
C[C@H]1N[C@H](F)C(=O)C1(C)C | CC1N=CC(=O)C1(C)C.F | 178 ± 3
CC[C@](O)(F)[C@@H](N)O | CCC(=O)C(N)O.F | 187 ± 2
[O+]#CCCF | C=CC#[O+].F | 196 ± 2
CC1N=CC(F)(F)N1 | Cc1ncc(F)[nH]1.F | 216 ± 2
CCC1(F)CC(=O)N1C | C/C=C1\CC(=O)N1C.F | 217 ± 3
[O+]#CCC(F)F | F.[O+]#C/C=C/F | 220 ± 2
C=C(F)C(C)(F)OCN | C=C(F)C(=C)OCN.F | 227 ± 3
C=C(F)[C@](C)(F)[C@@](C)(Cl)SC | C=C(F)C(=C)C(C)(Cl)SC.F | 263 ± 3
NOC(O)CCF | C=CC(O)ON.F | 269 ± 2
C/N=C(\C(=O)F)N(C)C | C=NC(=C=O)N(C)C.F | 308 ± 3